Calculated reaction path (gas phase, electronic energies; from a machine-learned potential, ±0.5 kcal/mol)

CPCCF → C=CPC.F (loss of hydrogen fluoride)

Start (Å)
C -1.04 1.58 0.97
P 0.34 1.07 -0.13
C -0.08 -0.72 -0.32
C 0.99 -1.48 -1.07
F 2.19 -1.43 -0.36
H -1.19 0.90 1.81
H -0.83 2.58 1.37
H -1.96 1.64 0.39
H 1.32 0.92 0.88
H -1.00 -0.77 -0.90
H -0.27 -1.19 0.64
H 1.17 -1.04 -2.05
H 0.73 -2.53 -1.19

Saddle point (Å), 62.0 kcal/mol above the start
C -1.04 1.57 0.91
P 0.07 1.26 -0.53
C -0.12 -0.56 -0.68
C 0.94 -1.39 -1.05
F 1.19 -2.04 0.73
H -0.85 0.90 1.74
H -0.91 2.61 1.23
H -2.07 1.46 0.58
H 1.30 1.21 0.18
H -1.12 -0.91 -0.93
H 0.26 -1.17 0.41
H 1.95 -1.03 -1.10
H 0.76 -2.37 -1.47

Product (Å), 7.8 kcal/mol from the start
C -0.91 1.43 0.89
P 0.05 1.31 -0.68
C -0.13 -0.45 -1.06
C 0.87 -1.32 -1.27
F 0.58 -1.51 1.80
H -0.62 0.69 1.63
H -0.79 2.43 1.30
H -1.97 1.30 0.65
H 1.35 1.22 -0.12
H -1.15 -0.78 -1.23
H 0.52 -1.43 0.88
H 1.90 -1.03 -1.14
H 0.67 -2.33 -1.61

Changing bonds at start, saddle and product (Å; atoms numbered as listed): C3–H11 1.09, 1.30, 2.27; C4–F5 1.39, 1.91, 3.10; F5–H11 2.66, 1.32, 0.93


CC/N=C(\C=C\N)CO → C/C=N/C(=C\CN)CO ([1,5] hydrogen shift)

Start (Å)
C 1.71 1.67 -1.70
C 1.18 0.87 -0.53
N -0.27 0.93 -0.50
C -0.98 0.02 0.03
C -0.60 -1.20 0.74
C 0.50 -1.37 1.49
N 0.84 -2.53 2.15
C -2.48 0.21 -0.12
O -2.80 1.35 -0.86
H 2.80 1.64 -1.73
H 1.38 2.70 -1.63
H 1.33 1.26 -2.64
H 1.57 1.29 0.40
H 1.53 -0.17 -0.58
H -1.33 -2.00 0.72
H 1.23 -0.57 1.60
H 0.11 -3.21 2.26
H 1.44 -2.44 2.94
H -2.90 -0.68 -0.60
H -2.92 0.28 0.88
H -1.93 1.74 -1.07

Saddle point (Å), 37.4 kcal/mol above the start
C 1.80 1.53 -1.34
C 0.90 1.02 -0.26
N -0.42 0.96 -0.52
C -1.16 0.16 0.25
C -0.62 -0.89 0.98
C 0.79 -1.12 1.10
N 1.24 -2.45 1.02
C -2.66 0.29 0.07
O -2.99 0.97 -1.11
H 2.84 1.28 -1.14
H 1.72 2.62 -1.41
H 1.51 1.11 -2.30
H 1.18 1.33 0.75
H 1.17 -0.32 0.07
H -1.28 -1.72 1.19
H 1.38 -0.54 1.80
H 0.54 -3.12 0.75
H 1.82 -2.77 1.79
H -3.11 -0.71 0.05
H -3.07 0.82 0.94
H -2.16 1.34 -1.44

Product (Å), 7.5 kcal/mol from the start
C 1.56 2.32 -1.20
C 0.75 1.47 -0.28
N -0.25 0.80 -0.68
C -0.96 -0.01 0.24
C -0.41 -0.98 0.98
C 1.02 -1.42 1.00
N 1.20 -2.86 0.78
C -2.44 0.25 0.17
O -2.94 0.04 -1.13
H 2.60 1.99 -1.20
H 1.55 3.35 -0.85
H 1.16 2.27 -2.20
H 1.05 1.43 0.77
H 1.59 -0.90 0.23
H -1.10 -1.57 1.58
H 1.49 -1.18 1.96
H 0.71 -3.14 -0.06
H 0.78 -3.38 1.54
H -2.96 -0.43 0.84
H -2.64 1.28 0.50
H -2.32 0.46 -1.73

Bond lengths, start to saddle to product (Å; atoms in order): C2–H14 1.10, 1.41, 2.56; C6–H14 2.60, 1.36, 1.09